Easiest reactions found, calculated (gas phase, no zero-point energy; products apart; from a machine-learned potential, ±0.6 kcal/mol)

C=C(C)OC(O)(S)CC

| product | barrier (kcal/mol) | reaction energy (kcal/mol) | kind |
|---|---|---|---|
| CC(C)=O.CCC(O)=S | 23.9 | -11.7 | loss of acetone |
| CC(C)=O.CCC(=O)S | 24.8 | -14.1 | loss of acetone |
| C=C(C)OC(=O)CC.S | 33.5 | -6.3 | loss of hydrogen sulfide |
| C=C(C)O.CCC(O)=S | 33.7 | -0.7 |  |
| C=C(C)O.CCC(=O)S | 37.9 | -3.1 |  |
| C=C(C)OC(=S)CC.O | 38.1 | 3.1 | loss of water |